Lowest calculated barriers found (gas phase, electronic energies; products apart; closed-shell steps only; from a machine-learned potential, ±0.7 kcal/mol)

Start: NC(=O)C1=CCCS1(=O)=O

| product | reaction energy (kcal/mol) | barrier (kcal/mol) | kind |
|---|---|---|---|
| NC(=O)C1=S(=O)(O)CC=C1 | 38.8 | 59.4 | [1,5] hydrogen shift |
| N/C(O)=C1/C=CCS1(=O)=O | 17.8 | 69.4 | [1,5] hydrogen shift |
| N=C(O)C1=CCCS1(=O)=O | 13.5 | 70.2 |  |
| N=C=O.O=S1(O)=C=CCC1 | 76.4 | 70.4 | loss of isocyanic acid |
| NC(=O)C1=CCC=S1(=O)O | 44.5 | 71.7 | [1,3] hydrogen shift |